Computed reactions and barriers (gas phase, no zero-point energy; products apart; closed-shell steps only; machine-learned potential, ±0.8 kcal/mol)

C[Si](C)(C)N(CC[OH:3])[C:2](=O)[OH:1] → C[Si](C)(C)N1CC[O:3][C:2]1=O.[OH2:1] (loss of water): broken O1-C2, O3-H4; formed O1-H4, C2-O3; barrier 58.7 kcal/mol, energy change 5.8 kcal/mol

C[Si](C)(C)[N:2](C(O)=[O:1])[CH2:3][CH2:4]O → C[Si](C)(C)[N:2]=C(O)[OH:1].O[CH:4]=[CH2:3] (fragmentation): broken N2-C3, C4-H5; formed O1-H5; barrier 67.9 kcal/mol, energy change 34.8 kcal/mol

C[Si](C)(C)N(C(=O)O)[CH2:1][CH2:2][OH:3] → C[Si](C)(C)N(C(=O)O)[CH:1]=[CH2:2].[OH2:3] (loss of water): broken C1-H4, C2-O3; formed O3-H4; barrier 70.1 kcal/mol, energy change 14.6 kcal/mol

C[Si](C)(C)[N:1](C(=O)O)[CH2:2][CH2:3]O → C[Si](C)(C)[NH:1]C(=O)O.O[CH:3]=[CH2:2] (fragmentation): broken N1-C2, C3-H4; formed N1-H4; barrier 90.1 kcal/mol, energy change 13.7 kcal/mol